Lowest calculated barriers found (gas phase, electronic energies; reactants and products apart; closed-shell steps only; machine-learned potential)

reaction, barrier, reaction energy (kJ/mol)
C/C=C1\CC[C@H](SC)[C@H]1N >> C/C=C1/C=C(SC)CC1.N  267 ± 3  29 ± 3
C/C=C1\CC[C@H](SC)[C@H]1N >> CC[C@]12CC[C@H](SC1)[C@H]2N  392 ± 3  -62 ± 3
C/C=C1\CC[C@H](SC)[C@H]1N >> C/C=C(/C=N)CCCSC  411 ± 3  56 ± 3
C/C=C1\CC[C@H](SC)[C@H]1N >> C/C=C\CCC(C=N)SC  417 ± 3  66 ± 3
FC1CC(Br)=C(S)C1=S >> F[C@H]1CC(Br)=C2S[C@@]21S  204 ± 3  188 ± 3
FC1CC(Br)=C(S)C1=S >> C=C(Br)C(=S)/C(S)=C/F  213 ± 3  114 ± 3
FC1CC(Br)=C(S)C1=S >> F[C@H]1C[C@@]2(Br)SC2=C1S  219 ± 3  182 ± 3
FC1CC(Br)=C(S)C1=S >> F[C@H]1C[C@H](Br)C(=S)C1=S  278 ± 3  40 ± 3
FC1CC(Br)=C(S)C1=S >> F.S=C1C=CC(Br)=C1S  279 ± 3  61 ± 3
FC1CC(Br)=C(S)C1=S >> FC1C=C(Br)C(S)=C1S  309 ± 3  45 ± 3
FC1CC(Br)=C(S)C1=S >> FC(=C=S)C/C(Br)=C/S  325 ± 3  158 ± 3
C#CSNC.CN1CNCS1 >> [CH-]=C(SNC)[NH+]1CSN(C)C1  147 ± 3  126 ± 3
CCCC(=O)C(C)NC >> CCC[C@]1(O)[C@H](C)N1C  246 ± 3  84 ± 3
CCCC(=O)C(C)NC >> CC/C=C(/O)C(C)NC  298 ± 3  36 ± 3
CCCC(=O)C(C)NC >> CCC/C(O)=C(/C)NC  302 ± 3  48 ± 3
CCCC(=O)C(C)NC >> C/C=N/C.CCC.[C-]#[O+]  351 ± 3  88 ± 3
C=C1C(C)=NC1(CC)CF >> C=C=C(C)/N=C(/CC)CF  177 ± 3  56 ± 3
C=C1C(C)=NC1(CC)CF >> C=C.C=C1C(CF)=NC1C  277 ± 3  140 ± 3
C=C1C(C)=NC1(CC)CF >> C=C=C(CC)CF.CC#N  367 ± 3  54 ± 3
C=C1C(C)=NC1(CC)CF >> CCC1=NC(C)=C1CCF  387 ± 9  122 ± 3
C=C1C(C)=NC1(CC)CF >> C=C=NC(C=C)(CC)CF  394 ± 3  50 ± 3
C#CC(CC)(CBr)OC >> C=C=C(CC)CBr.C=O  185 ± 3  25 ± 3
C#CC(CC)(CBr)OC >> C=C.C=C=C(CBr)OC  237 ± 3  96 ± 3
C#CC(CC)(CBr)OC >> C#CC(Br)(CCC)OC  253 ± 3  -10 ± 3
C#CC(CC)(CBr)OC >> CCC1(OC)C/C1=C\Br  299 ± 9  15 ± 3
C/C=C(CC)\N=C/N(C)O >> C=C/C(CC)=N\CN(C)O  188 ± 3  28 ± 3
C/C=C(CC)\N=C/N(C)O >> CC[C@H]1N=CN(C)O[C@H]1C  209 ± 3  -48 ± 3
C/C=C(CC)\N=C/N(C)O >> CC/C(=N/C=N/C)C(C)O  224 ± 9  -154 ± 3
C/C=C(CC)\N=C/N(C)O >> CC/C(=N/C=N/O)C(C)C  266 ± 3  -50 ± 3
C/C=C(CC)\N=C/N(C)O >> C=C.CC=C=NCN(C)O  300 ± 3  176 ± 3
C=NONC(C)(C)C(C)=O >> C=NOC(C)(NC)C(C)=O  287 ± 3  -116 ± 3
C=NONC(C)(C)C(C)=O >> C=NONC(C)(C)C(=C)O  289 ± 3  43 ± 3
C=NONC(C)(C)C(C)=O >> CC(=N)C(C)=O.CCN=O  331 ± 3  -44 ± 3